Calculated reactions, lowest barriers found (gas phase, electronic energies; products apart; closed-shell steps only; machine-learned potential)

From NCC(CC(N)=O)C(=O)O

| product | barrier (kcal/mol) | reaction energy (kcal/mol) | kind |
|---|---|---|---|
| NC[C@H]1C[C@@](N)(O)OC1=O | 36.6 ± 0.7 | 11.7 ± 0.7 |  |
| N[C@]1(O)C[C@H](C(=O)O)CN1 | 46.0 ± 0.7 | 10.3 ± 0.7 |  |
| NCC1=C(O)OC(N)(O)C1 | 47.9 ± 0.7 | 32.4 ± 0.7 |  |
| N=C(O)CC(CN)C(=O)O | 48.5 ± 0.7 | 13.4 ± 0.7 | [1,3] hydrogen shift |
| N.O=C1CC(C(=O)O)CN1 | 54.4 ± 0.7 | 5.3 ± 0.7 | loss of ammonia |
| NCCCC(N)=O.O=C=O | 80.2 ± 0.7 | -3.8 ± 0.7 | loss of carbon dioxide |
| CC(CNC(N)=O)C(=O)O | 83.4 ± 0.7 | -8.8 ± 0.7 |  |
| CC(CN)C(=O)O.N=C=O | 87.9 ± 0.7 | 16.5 ± 0.7 | loss of isocyanic acid |
| C=N.NC(=O)CCC(=O)O | 103.2 ± 0.7 | 23.2 ± 0.7 |  |

From NC[C@H](Br)C[C@H]1CO1

| product | barrier (kcal/mol) | reaction energy (kcal/mol) | kind |
|---|---|---|---|
| CC(=O)CC(Br)CN | 62.0 ± 2.1 | -28.9 ± 0.6 |  |
| BrCCC1CO1.C=N | 108.7 ± 0.6 | 23.6 ± 0.6 |  |

From COC(CN)Cc1ccc(Cl)cc1

| product | barrier (kcal/mol) | reaction energy (kcal/mol) | kind |
|---|---|---|---|
| C=C1C=CC(Cl)=CC1.CO/C=C/N | 73.3 ± 0.9 | 55.0 ± 0.9 |  |

From NCC(CCC(=O)O)C1CCC1

| product | barrier (kcal/mol) | reaction energy (kcal/mol) | kind |
|---|---|---|---|
| C=C(CC)C(CN)CCC(=O)O | 77.9 ± 2.2 | -6.1 ± 0.8 |  |
| CCC(CNC(=O)O)C1CCC1 | 81.7 ± 0.8 | -10.4 ± 0.8 |  |

From CC(F)CN

| product | barrier (kcal/mol) | reaction energy (kcal/mol) | kind |
|---|---|---|---|
| C=CCN.F | 58.5 ± 0.3 | 18.2 ± 0.4 | loss of hydrogen fluoride |
| C/C=C/N.F | 62.8 ± 0.3 | 12.0 ± 0.4 | loss of hydrogen fluoride |
| CC1CN1.F | 67.4 ± 0.3 | 26.2 ± 0.4 | loss of hydrogen fluoride |
| C[C-](F)C[NH3+] | 74.3 ± 0.3 | 72.6 ± 0.3 | [1,3] hydrogen shift |
| NCCCF | 86.0 ± 0.4 | 4.5 ± 0.3 |  |
| C=CF.[CH2-][NH3+] | 92.7 ± 0.4 | 95.1 ± 0.4 |  |
| CC(F)C=N.[H][H] | 108.3 ± 0.4 | 32.4 ± 0.3 | loss of hydrogen |
| C=CF.CN | 116.4 ± 0.5 | 30.5 ± 0.3 | loss of methylamine |
| CC(C)(N)F | 118.9 ± 0.3 | -11.8 ± 0.3 |  |

From CSC(CN)Cc1cccs1

| product | barrier (kcal/mol) | reaction energy (kcal/mol) | kind |
|---|---|---|---|
| CS[C@H]1CN[C@]2(CC=CS2)C1 | 64.5 ± 0.8 | 6.7 ± 0.8 |  |
| C=C1CC=CS1.CS/C=C\N | 70.0 ± 0.8 | 37.1 ± 0.8 |  |
| CS[C@H]1CN[C@@]2(CC=CS2)C1 | 81.8 ± 0.8 | 6.8 ± 0.8 |  |
| C=N.CSCCc1cccs1 | 103.6 ± 0.8 | 23.6 ± 0.8 |  |